Calculated start, saddle point and product (gas phase, no zero-point energy; from a machine-learned potential, ±3 kJ/mol)

CC(=C=CNO)OC#N → CC(=C=C=N)OC#N.O (loss of water)

Start (Å)
C 2.051 -0.340 -0.287
C 0.641 -0.073 -0.687
C -0.448 -0.343 -0.024
C -1.479 -0.689 0.711
N -1.989 0.085 1.765
O -3.413 0.000 1.773
O 0.459 0.517 -1.978
C 1.482 1.110 -2.495
N 2.376 1.652 -2.999
H 2.054 -0.826 0.683
H 2.539 -0.986 -1.017
H 2.623 0.585 -0.226
H -1.972 -1.644 0.589
H -1.766 1.064 1.638
H -3.606 -0.283 2.670

Saddle point (Å), 287 kJ/mol above the start
C 2.129 -0.544 -0.282
C 0.781 -0.042 -0.663
C -0.326 -0.068 0.030
C -1.423 -0.251 0.692
N -2.035 0.524 1.655
O -3.430 -0.477 1.703
O 0.679 0.493 -1.996
C 1.719 1.117 -2.434
N 2.636 1.680 -2.869
H 2.072 -0.991 0.706
H 2.471 -1.294 -0.995
H 2.865 0.260 -0.263
H -2.689 -1.018 0.990
H -2.536 1.321 1.258
H -3.362 -0.880 2.582

Product (Å), -118 kJ/mol from the start
C 2.562 0.139 -0.284
C 1.133 0.284 -0.675
C 0.063 0.007 0.028
C -0.699 -0.361 0.987
N -1.394 -0.723 1.929
O -4.350 -0.685 1.582
O 0.903 0.783 -1.988
C 1.937 1.089 -2.702
N 2.833 1.378 -3.381
H 2.609 -0.239 0.732
H 3.077 -0.552 -0.953
H 3.079 1.097 -0.342
H -4.826 -1.407 1.167
H -2.408 -0.684 1.813
H -4.970 -0.298 2.201

Bond lengths, start to saddle to product (Å; atoms in order): C4–H13 1.08, 1.51, 4.26; N5–O6 1.43, 1.72, 2.98; O6–H13 2.49, 1.16, 0.96


C[C@@H]1O[C@@]1(C)[C@@H](Cl)CSN → CC(=O)[C@@H](C)[C@@H](Cl)CSN

Start (Å)
C -2.098 -0.005 -2.079
C -0.910 0.473 -1.306
O 0.220 -0.411 -1.224
C -0.480 -0.068 -0.013
C -1.188 -1.191 0.684
C 0.315 0.879 0.860
Cl -0.838 1.947 1.744
C 1.240 0.235 1.876
S 2.372 -0.940 1.112
N 3.021 0.055 -0.110
H -2.978 0.579 -1.810
H -2.299 -1.056 -1.895
H -1.919 0.124 -3.146
H -0.626 1.504 -1.501
H -1.811 -1.751 -0.005
H -0.459 -1.877 1.111
H -1.814 -0.798 1.483
H 0.893 1.535 0.213
H 0.672 -0.342 2.607
H 1.792 1.011 2.405
H 2.655 -0.215 -1.014
H 4.029 0.019 -0.100

Saddle point (Å), 238 kJ/mol above the start
C -1.400 -0.628 -2.204
C -0.557 0.324 -1.355
O 0.729 0.344 -1.718
C -0.700 0.222 0.105
C -1.617 -0.709 0.789
C 0.228 1.061 0.916
Cl -0.813 2.237 1.825
C 1.064 0.270 1.908
S 1.939 -1.047 1.048
N 2.896 -0.087 0.028
H -2.463 -0.539 -1.982
H -1.072 -1.652 -2.035
H -1.235 -0.378 -3.248
H -1.063 1.338 -1.472
H -2.539 -0.850 0.230
H -1.111 -1.682 0.827
H -1.837 -0.397 1.808
H 0.865 1.641 0.255
H 0.424 -0.218 2.646
H 1.761 0.929 2.419
H 2.451 -0.025 -0.885
H 3.838 -0.444 -0.009

Product (Å), -96 kJ/mol from the start
C -0.955 -1.128 -1.948
C -0.367 0.102 -1.315
O 0.475 0.762 -1.893
C -0.947 0.588 0.017
C -1.787 -0.438 0.767
C 0.160 1.210 0.870
Cl -0.569 2.343 2.068
C 1.013 0.216 1.640
S 1.757 -1.013 0.558
N 2.799 -0.002 -0.324
H -2.011 -0.956 -2.162
H -0.892 -1.980 -1.274
H -0.427 -1.341 -2.871
H -1.600 1.416 -0.280
H -2.666 -0.721 0.191
H -1.221 -1.343 0.983
H -2.128 -0.011 1.709
H 0.791 1.824 0.235
H 0.410 -0.340 2.359
H 1.799 0.739 2.178
H 2.433 0.184 -1.251
H 3.724 -0.401 -0.368

Bond lengths, start to saddle to product (Å; atoms in order): C2–H14 1.09, 1.14, 2.08; O3–C4 1.44, 2.32, 2.39; C4–H14 2.17, 1.97, 1.10